Calculated start, saddle point and product (gas phase, no zero-point energy; ±0.7 kcal/mol)

CO/C(C)=C(/S)CC(C)Cl → CO[C@]1(C)S[C@@H]1C[C@@H](C)Cl

23
reactant, positions in Å
C 2.50 1.05 -0.00
O 1.35 0.42 0.53
C 0.20 1.18 0.62
C 0.35 2.66 0.74
C -0.95 0.48 0.67
S -2.48 1.28 1.03
C -0.94 -1.02 0.54
C -0.71 -1.51 -0.89
C -0.62 -3.02 -0.98
Cl -2.06 -0.94 -1.94
H 3.27 0.28 -0.03
H 2.32 1.41 -1.02
H 2.84 1.87 0.62
H -0.63 3.12 0.79
H 0.88 3.07 -0.12
H 0.91 2.92 1.63
H -3.14 0.83 -0.04
H -1.87 -1.43 0.91
H -0.13 -1.44 1.14
H 0.17 -1.04 -1.30
H -0.49 -3.34 -2.01
H 0.23 -3.36 -0.39
H -1.53 -3.47 -0.58

23
transition state, 43 kcal/mol above the reactant
C 2.41 1.24 -0.32
O 1.26 0.53 0.13
C 0.15 1.20 0.44
C 0.15 2.68 0.51
C -0.98 0.44 0.74
S -2.35 1.17 1.73
C -0.91 -1.07 0.65
C -0.68 -1.63 -0.74
C -0.65 -3.14 -0.75
Cl -1.99 -1.06 -1.84
H 3.19 0.50 -0.42
H 2.22 1.71 -1.28
H 2.71 2.00 0.40
H -0.88 3.04 0.47
H 0.73 3.14 -0.29
H 0.55 3.01 1.47
H -1.85 0.91 0.10
H -1.84 -1.47 1.04
H -0.10 -1.42 1.29
H 0.23 -1.23 -1.18
H -0.51 -3.53 -1.75
H 0.17 -3.49 -0.12
H -1.59 -3.54 -0.35

23
product, -5 kcal/mol relative to the reactant
C 2.23 1.21 1.18
O 1.19 0.59 0.46
C 0.00 1.30 0.44
C 0.03 2.59 -0.32
C -1.20 0.44 0.39
S -0.98 1.28 2.00
C -1.06 -1.05 0.35
C -0.66 -1.57 -1.02
C -0.48 -3.07 -1.03
Cl -1.91 -1.12 -2.24
H 3.06 0.51 1.20
H 2.56 2.14 0.71
H 1.91 1.42 2.21
H -0.97 3.02 -0.36
H 0.39 2.41 -1.33
H 0.69 3.32 0.16
H -2.03 0.84 -0.18
H -2.00 -1.52 0.66
H -0.29 -1.36 1.06
H 0.25 -1.07 -1.35
H -0.20 -3.42 -2.02
H 0.31 -3.35 -0.33
H -1.40 -3.57 -0.73

Bond lengths, start to saddle to product (Å; atoms in order): S6-H17 1.34, 1.73, 2.46; C3-S6 2.71, 2.81, 1.84; C5-H17 2.33, 1.18, 1.08


C[C@@H]1N=N/C(=N\F)O[C@H]1C → C=CC(C)/N=N\C(=O)NF

18
reactant, positions in Å
C -0.13 0.79 -2.04
C 0.57 0.04 -0.91
N 0.03 -1.34 -0.90
N -0.89 -1.65 -0.10
C -1.40 -0.66 0.80
N -2.37 -0.92 1.61
F -2.82 -2.22 1.41
O -0.96 0.60 0.83
C 0.42 0.72 0.44
C 1.33 0.15 1.51
H -0.11 0.20 -2.95
H 0.38 1.74 -2.23
H -1.16 0.99 -1.78
H 1.63 -0.08 -1.15
H 0.58 1.79 0.34
H 2.37 0.35 1.25
H 1.11 0.63 2.47
H 1.20 -0.92 1.62

18
transition state, 48 kcal/mol above the reactant
C 0.28 0.98 -2.12
C 0.47 0.05 -0.93
N -0.42 -1.15 -1.21
N -1.33 -1.54 -0.46
C -1.54 -0.73 0.72
N -1.29 -1.23 1.93
F -0.88 -2.57 1.79
O -1.71 0.49 0.59
C 0.39 0.78 0.38
C 0.91 0.24 1.56
H 0.35 0.41 -3.05
H 1.05 1.75 -2.12
H -0.70 1.45 -2.07
H 1.46 -0.42 -0.99
H 0.09 1.81 0.34
H 1.63 -0.57 1.46
H 1.10 0.93 2.38
H -0.09 -0.48 1.99

18
product, 10 kcal/mol relative to the reactant
C 0.41 0.89 -2.19
C 0.55 -0.06 -1.00
N -0.50 -1.09 -1.19
N -1.42 -1.29 -0.39
C -1.71 -0.49 0.77
N -1.58 -1.19 1.97
F -0.52 -2.10 1.92
O -2.30 0.55 0.71
C 0.63 0.68 0.30
C 1.44 0.31 1.30
H 0.37 0.33 -3.12
H 1.26 1.57 -2.22
H -0.50 1.48 -2.09
H 1.46 -0.65 -1.12
H 0.01 1.56 0.41
H 2.06 -0.58 1.21
H 1.50 0.87 2.21
H -1.37 -0.56 2.73

Bond lengths, start to saddle to product (Å; atoms in order): O8-C9 1.44, 2.13, 2.96; C10-H18 1.09, 1.30, 3.27; N6-H18 3.57, 1.42, 1.01


C[C@H]1CCC[C@@](C)(ON)O1 → C/C=C/CCC(C)(O)ON

25
reactant, positions in Å
C 1.27 2.20 1.04
C 0.11 1.33 0.61
C -0.26 1.51 -0.85
C -1.47 0.63 -1.20
C -1.57 -0.56 -0.25
C -0.20 -1.04 0.21
C -0.26 -2.23 1.14
O 0.47 -1.35 -1.01
N 1.79 -1.84 -0.72
O 0.50 -0.02 0.89
H 1.01 3.26 0.94
H 2.14 2.00 0.41
H 1.54 2.00 2.07
H -0.76 1.57 1.24
H -0.48 2.56 -1.03
H 0.60 1.23 -1.45
H -1.37 0.28 -2.23
H -2.39 1.21 -1.15
H -2.09 -1.40 -0.71
H -2.13 -0.29 0.65
H -0.69 -3.08 0.62
H 0.73 -2.48 1.48
H -0.89 -1.98 2.00
H 1.99 -2.39 -1.55
H 2.39 -1.02 -0.78

25
transition state, 77 kcal/mol above the reactant
C 0.85 2.57 1.31
C -0.14 1.66 0.66
C -0.34 1.67 -0.73
C -1.36 0.69 -1.30
C -1.39 -0.57 -0.42
C -0.01 -1.11 0.02
C -0.17 -2.09 1.16
O 0.46 -1.75 -1.16
N 1.76 -2.32 -0.91
O 0.90 -0.10 0.37
H 0.30 3.41 1.75
H 1.56 2.96 0.58
H 1.38 2.06 2.11
H -0.79 1.13 1.33
H -0.06 2.56 -1.28
H 0.65 0.87 -0.61
H -1.06 0.42 -2.31
H -2.36 1.12 -1.36
H -1.90 -1.37 -0.94
H -1.97 -0.37 0.48
H -0.89 -2.87 0.90
H 0.79 -2.56 1.37
H -0.51 -1.57 2.05
H 1.92 -2.83 -1.77
H 2.40 -1.52 -0.93

25
product, 11 kcal/mol relative to the reactant
C 0.42 3.46 1.16
C -0.20 2.18 0.70
C -0.38 1.86 -0.59
C -1.03 0.62 -1.15
C -1.20 -0.56 -0.20
C 0.06 -1.39 0.06
C -0.22 -2.57 0.95
O 0.47 -1.79 -1.25
N 1.62 -2.66 -1.15
O 1.09 -0.66 0.67
H -0.27 4.03 1.78
H 0.72 4.08 0.32
H 1.30 3.26 1.77
H -0.52 1.49 1.47
H -0.05 2.59 -1.33
H 1.09 0.23 0.31
H -0.47 0.29 -2.02
H -2.01 0.91 -1.52
H -1.93 -1.24 -0.63
H -1.59 -0.24 0.77
H -0.93 -3.24 0.47
H 0.70 -3.12 1.15
H -0.64 -2.22 1.89
H 1.56 -3.18 -2.01
H 2.42 -2.03 -1.25

Changing bonds at start, saddle and product (Å; atoms numbered as listed): C2-O10 1.43, 2.07, 3.12; C3-H16 1.09, 1.28, 2.37; O10-H16 2.66, 1.40, 0.96